Computed reactions, easiest found (gas phase, no zero-point energy; reactants and products apart; closed-shell steps only; from a machine-learned potential)

reactant: C1CN=NC1.CB1C=C1CF
product: C[B-]12/C(=C/F)C1[N+]21CCCN1
barrier: 157 ± 3 kJ/mol
reaction energy: +8 ± 3 kJ/mol

reactant: C1CN=NC1.CB1C=C1CF
product: CB1/C(=C\F)C1N1CCCN1
barrier: 159 ± 3 kJ/mol
reaction energy: +57 ± 4 kJ/mol

reactant: C1CN=NC1.CB1C=C1CF
product: CB1CC1(CF)N1CCC=N1
barrier: 179 ± 3 kJ/mol
reaction energy: -24 ± 3 kJ/mol

reactant: C1CN=NC1.CB1C=C1CF
product: CB1[C@@H](CF)[C@@H]1N1CCC=N1
barrier: 181 ± 3 kJ/mol
reaction energy: -22 ± 3 kJ/mol

reactant: CC(=N)c1cccs1.c1ccncc1
product: CC(=N)[C@@]12SC=C[C@@H]1[C@@H]1C=C[C@H]2C=N1
barrier: 175 ± 4 kJ/mol
reaction energy: +65 ± 4 kJ/mol

reactant: CC(=N)c1cccs1.c1ccncc1
product: CC1=C2SC=C[C@@H]2[C@@H]2C=CN=C[C@@H]2N1
barrier: 184 ± 4 kJ/mol
reaction energy: +81 ± 4 kJ/mol

reactant: CC(=N)c1cccs1.c1ccncc1
product: CC1=C2SC=C[C@@H]2[C@@H]2N=CC=C[C@@H]2N1
barrier: 186 ± 4 kJ/mol
reaction energy: +78 ± 4 kJ/mol

reactant: CC(=N)c1cccs1.c1ccncc1
product: C/C(N)=C1\SC=CC1c1ccncc1
barrier: 203 ± 4 kJ/mol
reaction energy: -12 ± 4 kJ/mol

reactant: CC(=N)c1cccs1.c1ccncc1
product: CC(=N)C1(c2ccccn2)C=CCS1
barrier: 256 ± 4 kJ/mol
reaction energy: -5 ± 4 kJ/mol

reactant: CC(=N)c1cccs1.c1ccncc1
product: CC(=N)C1(c2cccnc2)C=CCS1
barrier: 269 ± 4 kJ/mol
reaction energy: +3 ± 4 kJ/mol

reactant: CC(=N)B(O)O.P
product: CC(N)(P)B(O)O
barrier: 163 ± 2 kJ/mol
reaction energy: -62 ± 2 kJ/mol

reactant: CC(=N)B(O)O.P
product: CC(NP)B(O)O
barrier: 224 ± 2 kJ/mol
reaction energy: -68 ± 2 kJ/mol

reactant: CC(=N)B(O)O.P
product: CC(=N)B(O)P.O
barrier: 237 ± 2 kJ/mol
reaction energy: +122 ± 2 kJ/mol

reactant: CC(=N)B(O)O.P
product: CC=N.OB(O)P
barrier: 237 ± 2 kJ/mol
reaction energy: +22 ± 2 kJ/mol

reactant: CCO.N=CC[N+](=O)[O-]
product: CCOCC=N.O=NO
barrier: 245 ± 3 kJ/mol
reaction energy: +2 ± 3 kJ/mol

reactant: N#CNC(O)S.O=C(Cl)CO
product: Cl.N#CNC(S)OC(=O)CO
barrier: 116 ± 3 kJ/mol
reaction energy: -38 ± 3 kJ/mol

reactant: N#CNC(O)S.O=C(Cl)CO
product: OC[C@@](O)(Cl)N=C=N[C@@H](O)S
barrier: 141 ± 3 kJ/mol
reaction energy: -3 ± 3 kJ/mol

reactant: N#CNC(O)S.O=C(Cl)CO
product: OC[C@@](O)(Cl)N=C=N[C@H](O)S
barrier: 143 ± 3 kJ/mol
reaction energy: -3 ± 3 kJ/mol

reactant: N#CNC(O)S.O=C(Cl)CO
product: N=C(NC(O)S)O/C(Cl)=C/O
barrier: 146 ± 3 kJ/mol
reaction energy: -16 ± 3 kJ/mol

reactant: C=CC(=C)OC.CC(=N)S(C)(=O)=O
product: COC1=CCNC(C)(S(C)(=O)=O)C1
barrier: 85 ± 4 kJ/mol
reaction energy: -152 ± 4 kJ/mol

reactant: C=CC(=C)OC.CC(=N)S(C)(=O)=O
product: C=C(OC)C1COS(C)(=O)=C(C)N1
barrier: 297 ± 4 kJ/mol
reaction energy: +131 ± 4 kJ/mol

reactant: C=C(C)OC(O)ON
product: C=C(C)O.NOC=O
barrier: 174 ± 2 kJ/mol
reaction energy: +9 ± 2 kJ/mol

reactant: C=C(C)OC(O)ON
product: C=C(C)OC=O.NO
barrier: 190 ± 2 kJ/mol
reaction energy: +32 ± 2 kJ/mol

reactant: C=C(C)OC(O)ON
product: C=C(C)ON.O=CO
barrier: 273 ± 2 kJ/mol
reaction energy: +6 ± 2 kJ/mol

reactant: C#N.CC=N
product: C=CNC=N
barrier: 147 ± 1 kJ/mol
reaction energy: -51 ± 2 kJ/mol

reactant: C#N.CC=N
product: C/C=N\C=N
barrier: 215 ± 2 kJ/mol
reaction energy: -32 ± 2 kJ/mol

reactant: C#N.CC=N
product: C=CNN=C
barrier: 229 ± 2 kJ/mol
reaction energy: +71 ± 2 kJ/mol

reactant: C#N.CC=N
product: C1=NCCN1
barrier: 302 ± 1 kJ/mol
reaction energy: -81 ± 2 kJ/mol

reactant: CS(=O)(=O)CC=N
product: C#N.C=S(C)(=O)O
barrier: 245 ± 2 kJ/mol
reaction energy: +227 ± 2 kJ/mol

reactant: CS(=O)(=O)CC=N
product: CS(=O)(O)=CC=N
barrier: 253 ± 2 kJ/mol
reaction energy: +165 ± 2 kJ/mol

reactant: CS(=O)(=O)CC=N
product: C=S(=O)(O)CC=N
barrier: 278 ± 2 kJ/mol
reaction energy: +198 ± 2 kJ/mol

reactant: CS(=O)(=O)CC=N
product: CS1(=O)(O)CC=N1
barrier: 290 ± 2 kJ/mol
reaction energy: +246 ± 2 kJ/mol

reactant: CS(=O)(=O)CC=N
product: C=S(C)(=O)OC=N
barrier: 314 ± 2 kJ/mol
reaction energy: +197 ± 2 kJ/mol

reactant: CC(=N)c1ccc(N)cc1
product: CC(=N)C1=CCC(=N)C=C1
barrier: 343 ± 3 kJ/mol
reaction energy: +114 ± 3 kJ/mol

reactant: CC(=N)c1ccc(N)cc1
product: C/N=C/c1ccc(N)cc1
barrier: 418 ± 10 kJ/mol
reaction energy: +32 ± 3 kJ/mol

reactant: CC(=N)c1ccc(N)cc1
product: C.N#Cc1ccc(N)cc1
barrier: 423 ± 3 kJ/mol
reaction energy: +19 ± 3 kJ/mol

reactant: CC(=N)c1ccc(N)cc1
product: CC#N.Nc1ccccc1
barrier: 423 ± 3 kJ/mol
reaction energy: +37 ± 3 kJ/mol

reactant: C=C[C@@]1(N=C)S[C@H]1C#N
product: C=CC1=NCSC1C#N
barrier: 124 ± 3 kJ/mol
reaction energy: -92 ± 3 kJ/mol

reactant: C=C[C@@]1(N=C)S[C@H]1C#N
product: C=NC1=CCN=C=CS1
barrier: 176 ± 3 kJ/mol
reaction energy: +109 ± 3 kJ/mol

reactant: C=C[C@@]1(N=C)S[C@H]1C#N
product: C=C/C(=N/C)C(=S)C#N
barrier: 199 ± 3 kJ/mol
reaction energy: +14 ± 3 kJ/mol

reactant: C=CC(=C)C.CSC(C)=N
product: CSC1(C)CC=C(C)CN1
barrier: 137 ± 3 kJ/mol
reaction energy: -112 ± 3 kJ/mol

reactant: C=CC(=C)C.CSC(C)=N
product: CSC1(C)CC(C)=CCN1
barrier: 139 ± 3 kJ/mol
reaction energy: -108 ± 3 kJ/mol

reactant: C=CC(=C)C.CSC(C)=N
product: C=CC(=C)CC(C)(N)SC
barrier: 164 ± 3 kJ/mol
reaction energy: -42 ± 3 kJ/mol

reactant: C=CC(=C)C.CSC(C)=N
product: C=CC(C)(C)NC(=C)SC
barrier: 185 ± 3 kJ/mol
reaction energy: -21 ± 3 kJ/mol

reactant: C=CC(=C)C.CSC(C)=N
product: C/C=C(/C)C/N=C(/C)SC
barrier: 222 ± 9 kJ/mol
reaction energy: -58 ± 3 kJ/mol